Lowest calculated barriers found (gas phase, no zero-point energy; reactants and products apart; ±0.6 kcal/mol)

C=C/C=N\C.C=[O+][O-]

| product | reaction energy (kcal/mol) | barrier (kcal/mol) |
|---|---|---|
| C=CC1OOCN1C | -57.2 | -5.7 |
| C/N=C\C1CCOO1 | -62.4 | -1.9 |
| C/N=C\C1COOC1 | -61.1 | -1.2 |
| C=C/C=[N+](\C)[O-].C=O | -61.8 | 8.8 |